Computed activation energies (electronic energies, gas phase; closed-shell steps only)

From CC1(S)CCCC(=O)O1
  CC(=S)CCCC(=O)O   Ea = 36 ± 1 kcal/mol
  CC(=O)CCCC(=O)S   Ea = 45 ± 1 kcal/mol
  C=C(S)CCCC(=O)O   Ea = 49 ± 1 kcal/mol
  C/C(S)=C\CCC(=O)O   Ea = 62 ± 1 kcal/mol
  CCCC(=O)OC(C)=S   Ea = 83 ± 1 kcal/mol
From C=C(C)P(C)ON
  C=C(C)[P-]C.[NH2+]=O   Ea = 56 ± 2 kcal/mol
  CC1CNOP1C   Ea = 58 ± 1 kcal/mol
  CC1(C)CP1ON   Ea = 73 ± 1 kcal/mol
From C[C@@]12C[C@@H]1CS2
  C=CCC(C)=S   Ea = 39 ± 2 kcal/mol
  CC1=CC1CS   Ea = 59 ± 2 kcal/mol
  C=C1SCC1C   Ea = 81 ± 1 kcal/mol
From CC#CC(C#N)CC
  C=C.CC=C=CC#N   Ea = 59 ± 1 kcal/mol
  C=C.CC#CC=C=N   Ea = 68 ± 1 kcal/mol
  C=C=C1C(=N)C1CC   Ea = 70 ± 1 kcal/mol
  CC1=CC(C#N)CC1   Ea = 81 ± 1 kcal/mol
  C#N.C=C=C=CCC   Ea = 81 ± 1 kcal/mol
  CC#CC1[C]NCC1   Ea = 91 ± 1 kcal/mol
  CC#C/C=C/C.[C-]#[NH+]   Ea = 92 ± 1 kcal/mol
  C/C=C1/[C@@H](C)[C@@H]1C#N   Ea = 106 ± 1 kcal/mol
From FC(F)(S)Cl
  Cl.FC(F)=S   Ea = 45 ± 1 kcal/mol
  F.FC(=S)Cl   Ea = 50 ± 1 kcal/mol
From CO[C@@H](C)[C@](O)(F)CBr
  COC(C)C(=O)CBr.F   Ea = 45 ± 1 kcal/mol
  CO/C(C)=C(/O)CBr.F   Ea = 59 ± 1 kcal/mol
  Br.COC(C)CC(=O)F   Ea = 62 ± 1 kcal/mol
  C=CC(O)(F)CBr.CO   Ea = 73 ± 1 kcal/mol
  COC(C)/C(F)=C/Br.O   Ea = 81 ± 1 kcal/mol
  COC(C)/C(F)=C\Br.O   Ea = 83 ± 1 kcal/mol